Calculated reactions, lowest barriers found (electronic energies, gas phase; machine-learned potential)

From SCC1C[SiH2]1
  C=CC[SiH2]S   energy change -36 ± 1 kcal/mol   barrier 34 ± 1 kcal/mol
  C=CCS[SiH3]   energy change -23 ± 1 kcal/mol   barrier 43 ± 1 kcal/mol
  C1C[SiH2]SC1   energy change -50 ± 1 kcal/mol   barrier 51 ± 1 kcal/mol
  C[SiH2]C1CS1   energy change -23 ± 1 kcal/mol   barrier 59 ± 1 kcal/mol
  S[SiH2]C1CC1   energy change -29 ± 1 kcal/mol   barrier 61 ± 1 kcal/mol
  C[SiH2]/C=C/S   energy change -21 ± 1 kcal/mol   barrier 61 ± 2 kcal/mol
  CC(=[SiH2])CS   energy change 9 ± 1 kcal/mol   barrier 68 ± 1 kcal/mol